Loss of hydrogen chloride: 10 computed examples (electronic energies, gas phase; reactants and products apart; closed-shell steps only)

(barrier, reaction energy; eV)
C/C(F)=C/C(C)Cl | C=C/C=C(/C)F.Cl | 2.15 ± 0.02 | 0.72 ± 0.02
[SiH3]CCl | C=[SiH2].Cl | 3.37 ± 0.09 | 1.49 ± 0.01
CCCl | C=C.Cl | 2.70 ± 0.01 | 0.93 ± 0.01
CCO.CCl | C.CC=O.Cl | 2.94 ± 0.02 | 0.06 ± 0.02
C[C@]1(O)OCC[C@H]1Cl | CC1(O)C=CCO1.Cl | 2.40 ± 0.02 | 0.79 ± 0.02
C=CO.CCCCl | C=CC.CC=O.Cl | 2.30 ± 0.02 | 0.42 ± 0.02
FC(F)CCl | C=C(F)F.Cl | 3.47 ± 0.02 | 0.89 ± 0.02
C=NC(Cl)(CC)CO | C=N/C(=C/C)CO.Cl | 1.78 ± 0.02 | 0.96 ± 0.02
CCO.COCCCl | C=CO.CCOC.Cl | 3.07 ± 0.02 | 0.59 ± 0.02
FCCCl | C=CF.Cl | 2.96 ± 0.01 | 0.77 ± 0.01